Loss of water, calculated barrier and reaction energy (electronic energies, gas phase; products apart; closed-shell steps only; from a machine-learned potential)

barrier, reaction energy in kJ/mol
OCC(O)CC(F)(F)F → O.O/C=C/CC(F)(F)F: 325 ± 3, 46 ± 3
O[C@@H](CF)[C@@H](O)CF → O.O/C(=C/CF)CF: 325 ± 2, 62 ± 2
OC(O)[C@@H]1CN[C@@H]1Cl → O.O=C[C@@H]1CN[C@@H]1Cl: 184 ± 2, 48 ± 2
CC#C[C@@H](O)[C@@H](O)CB(O)O → C=C=C=CC(O)CB(O)O.O: 319 ± 3, 113 ± 3
C#CCC(O)CO → C#CCC(=C)O.O: 332 ± 1, 39 ± 1
OC[C@@H](O)[C@H](O)C[SiH3] → O.OCC(O)/C=C/[SiH3]: 273 ± 2, 70 ± 2
C[C@@H](O)[C@H](O)C(F)(F)F → C/C=C(/O)C(F)(F)F.O: 308 ± 3, 68 ± 3
C#CCC[C@@H](O)[C@H](O)SC → C#CC/C=C/C(O)SC.O: 304 ± 3, 64 ± 3
COCC(O)CO → CO/C=C/CO.O: 310 ± 1, 52 ± 1
CC[C@@H](O)[C@H](C)O → C=CC(O)CC.O: 289 ± 1, 70 ± 1
C#CCC[C@@H](O)[C@@H](O)C(F)F → C#CCC/C=C(\O)C(F)F.O: 302 ± 3, 53 ± 3
C#CC[C@@H](O)[C@H](O)CC1CCC1 → C#CC/C=C(/O)CC1CCC1.O: 335 ± 2, 56 ± 2
N[C@@H](O)[C@@H](O)Cc1cccs1 → N=CC(O)Cc1cccs1.O: 235 ± 3, 70 ± 3
O[C@@H](CF)[C@@H](O)C[SiH3] → O.O/C(=C/CF)C[SiH3]: 335 ± 2, 43 ± 2
OCCC[C@@H](O)[C@H](O)C(F)(F)F → C=CC[C@@H](O)[C@H](O)C(F)(F)F.O: 289 ± 4, 39 ± 4